Loss of ethane, calculated (gas phase, electronic energies; products apart; closed-shell steps only; ±0.6 kcal/mol)

reaction energy, barrier in kcal/mol
- CCS/C=C(\N)O → CC.N=C(O)C=S: 16.3, 66.1
- C=C(S)C(O)CC → C=C(S)C=O.CC: 9.8, 89.4
- CCC(C)(O)/C=C(/C)Cl → CC.CC(=O)/C=C(/C)Cl: 9.4, 89.5
- CCC(=O)N(C)CN(C)P → CC.CN1CN(C)C(=O)P1: 4.4, 90.2
- CCC(=N)C1CCSC1 → CC.N#CC1CCSC1: 5.9, 99.5
- CCC(C)(N)C(=S)CO → CC.CC(=N)C(=S)CO: 15.7, 102.6